Calculated reaction energies (gas phase, no zero-point energy; reactants and products apart; closed-shell steps only; ±0.7 kcal/mol)

Reactant: C/C(=C/N)PO.N[C@H]1SC[C@@H]1F
Product: C[C@](CN)(N[C@H]1SC[C@@H]1F)PO
Reaction energy: -11.6 kcal/mol

Reactant: C=C(C)C#N.O=CCN1C=N1
Product: CC1=C=NC2N(CC=O)N2C1
Reaction energy: +3.6 kcal/mol

Reactant: C=C(C)C#N.O=CCN1C=N1
Product: C=C(C#N)COCCN1C=N1
Reaction energy: -4.5 kcal/mol

Reactant: CCOC(CN)OC(C)C
Product: C=CC.CCOC(O)CN
Reaction energy: +14.0 kcal/mol

Reactant: CCOC(CN)OC(C)C
Product: C=C.CC(C)OC(O)CN
Reaction energy: +14.4 kcal/mol

Reactant: CCOC(CN)OC(C)C
Product: CC(C)=O.CCOCCN
Reaction energy: +7.8 kcal/mol

Reactant: CCOC(CN)OC(C)C
Product: CC.CC(C)OC(=O)CN
Reaction energy: -15.0 kcal/mol

Reactant: CCOC(CN)OC(C)C
Product: CC.CC(C)=O.NCC=O
Reaction energy: +11.7 kcal/mol

Reactant: [BH3-]/[O+]=C\C=C\B(O)O
Product: BO/C=C\CB(O)O
Reaction energy: -41.8 kcal/mol

Reactant: [BH3-]/[O+]=C\C=C\B(O)O
Product: BO[C@H]1C[C@@H]1B(O)O
Reaction energy: -32.3 kcal/mol